Loss of formaldehyde: 11 computed examples (gas phase, electronic energies; closed-shell steps only; from a machine-learned potential, ±0.02 eV)

barrier in eV
COO/C=C/S | C=O.O=CCS | 0.43
C=CN(C)C(C)NCO | C=CN(C)C(C)N.C=O | 1.90
CON(C=N)[Si]1(C=N)CC1 | C=O.N=C[Si]1(/N=C\N)CC1 | 1.94
C=CC/C(=C/CCO)CC | C=CCC(C=C)CC.C=O | 2.11
CC(=O)O/C=C/CCO | C=CCOC(C)=O.C=O | 2.20
COC(=O)CCCN | C=O.NCCCC=O | 3.50
CCCC(CN)CCO | C=O.CCCC(C)CN | 3.92
NCC(CCO)CCO | C=O.CC(CN)CCO | 4.07
NCC(C=O)CCO | C=O.CC(C=O)CN | 4.12
CCC(CN)CO | C=O.CCCCN | 4.13
C[C@H](CO)[C@@H](O)CF | C=O.CCC(O)CF | 4.18